Loss of methane, calculated (gas phase, no zero-point energy; products apart; closed-shell steps only; from a machine-learned potential)

barrier, reaction energy in kcal/mol
CC1(S)CCSC1>>C.S=C1CCSC1  89.5 ± 2.1  +19.1 ± 0.5
COC1(C)C=CNO1>>C.COc1ccno1  69.1 ± 0.6  -7.5 ± 0.6
C#C/C(O)=C(\CC)C(C)S>>C.C#C/C(O)=C(/C=S)CC  82.1 ± 0.7  +8.6 ± 0.7
C=C(SCCC)[C@@H](C)[C@H](C)O>>C.C=C(SCCC)C(C)C=O  92.1 ± 0.8  +14.6 ± 0.8
CC#CC(C)(N)PO>>C.CC#CC(=N)PO  107.1 ± 0.6  +15.1 ± 0.6
CC(=O)NC(O)=C=N>>C.N=C=C(O)N=C=O  87.4 ± 0.6  +19.2 ± 0.6
CCC(C)OC(C)(C)O>>C.CCC(C)OC(C)=O  79.2 ± 0.4  -5.5 ± 0.4
CC1(C)CB[SiH2]CC1>>C.CC1=CB[SiH2]CC1  84.9 ± 0.6  +12.3 ± 0.6
C#CSCN=C=NC>>C.C#CS/C=N/C#N  78.6 ± 2.1  +5.8 ± 0.6
CC1=C(C(C)(N)F)N1>>C.CC1=NC/1=C(\N)F  75.3 ± 2.1  +6.6 ± 0.6
CC(=N)C(C)C(C)=S>>C.CC(=S)C(C)C#N  99.4 ± 0.6  +5.6 ± 0.6
CN[C@@H](C)C[C@@](N)(F)C(C)C>>C.CN/C=C/C(N)(F)C(C)C  105.9 ± 0.8  +19.6 ± 0.8